Computed reactions, easiest found (electronic energies, gas phase; products apart; closed-shell steps only; from a machine-learned potential)

Start: CO[C@@H]1[C@H](BN)CN1C
* C=CC(OC)N(C)BN, barrier 60.2 ± 0.6 kcal/mol; ΔE -23.4 ± 0.6 kcal/mol
* C=NC.CO/C=C\BN, barrier 63.6 ± 2.1 kcal/mol; ΔE 13.8 ± 0.6 kcal/mol
* C/N=C\OC.C=CBN, barrier 66.1 ± 2.1 kcal/mol; ΔE 8.7 ± 0.6 kcal/mol

Start: O=C(O)CC(=O)C(F)F
* C=C(O)C(F)F.O=C=O, barrier 31.0 ± 0.6 kcal/mol; ΔE 0.4 ± 0.6 kcal/mol
* O=C(C=C(O)O)C(F)F, barrier 63.2 ± 0.6 kcal/mol; ΔE 3.9 ± 0.6 kcal/mol
* O=C(O)/C=C(\O)C(F)F, barrier 66.9 ± 0.6 kcal/mol; ΔE -4.0 ± 0.6 kcal/mol
* OC1(O)CC(=C(F)F)O1, barrier 71.0 ± 0.7 kcal/mol; ΔE 40.9 ± 0.6 kcal/mol
* O=C(O)CC(O)=C(F)F, barrier 80.6 ± 0.6 kcal/mol; ΔE 12.6 ± 0.6 kcal/mol

Start: CNC1=C=CCCO1
* C/N=C1/C=CCCO1, barrier 23.0 ± 0.6 kcal/mol; ΔE -43.0 ± 0.6 kcal/mol
* C#CC(=O)NC.C=C, barrier 33.1 ± 0.6 kcal/mol; ΔE -2.2 ± 0.6 kcal/mol
* C=CC#CNC.C=O, barrier 44.0 ± 0.6 kcal/mol; ΔE 20.8 ± 0.6 kcal/mol
* CN=C=C=CCCO, barrier 55.4 ± 0.6 kcal/mol; ΔE 0.8 ± 0.6 kcal/mol
* CC1=CCCOC1=N, barrier 56.5 ± 0.6 kcal/mol; ΔE -52.7 ± 0.6 kcal/mol
* CNC#CCCC=O, barrier 57.6 ± 0.6 kcal/mol; ΔE -8.3 ± 0.6 kcal/mol

Start: [NH3+]C[N+](=O)[O-]
* NC[N+](=O)O, barrier 7.4 ± 0.3 kcal/mol; ΔE 6.3 ± 0.3 kcal/mol
* [NH3+]/C=[N+](\[O-])O, barrier 59.7 ± 0.4 kcal/mol; ΔE 8.9 ± 0.3 kcal/mol
* [NH3+]CON=O, barrier 66.6 ± 0.4 kcal/mol; ΔE -12.0 ± 0.4 kcal/mol